Loss of ethylene: 12 computed examples (electronic energies, gas phase; products apart; closed-shell steps only; machine-learned potential)

(reaction energy; eV)
- C=C[C@H](N)N(CN)[C@@H](C)F → C=C.CC(F)N(C=N)CN: 0.43 ± 0.03
- CCC1(N)CC=N1 → C=C.NC1=NCC1: 0.88 ± 0.02
- C=CC(N)(CC)CCN → C/C=C(/N)CCN.C=C: 0.84 ± 0.03
- C=C[SiH](O)N(O)SC → C=C.CSN(O)[SiH]=O: 1.77 ± 0.02
- CCC(C)/C=N/CF → C/C=C\NCF.C=C: 1.23 ± 0.02
- CCC/C=C(\N)CC → C=C.C=CC(N)CC: 1.40 ± 0.02
- C=C=C(NCC)O/C=C/C → C=C.C=CC(=N)O/C=C/C: -0.26 ± 0.03
- C=C=C(CC)C(CC)C(C)=S → C=C.CC#CC(CC)C(C)=S: 1.12 ± 0.03
- CCN(C)C(C)NC → C=C.CNC(C)NC: 0.93 ± 0.02
- CCC(=N)C#CC#N → C=C.N#CC=C=C=N: 1.66 ± 0.02
- C=C(C(=O)OCC)C(C)C → C=C.C=C(C(=O)O)C(C)C: 0.82 ± 0.02
- CCC(=O)CCC(C)=O → C=C.CC(=O)CCC=O: 1.45 ± 0.02